Isomers, calculated energies in kcal/mol (electronic energies, gas phase; best shapes found; ±0.6 kcal/mol)

| isomer | energy |
|---|---|
| C/N=C(\CCl)N/C=C/O | 0.0 |
| C/N=C(CCl)/N=C/CO | 0.1 |
| CN1C(CCl)=NC1CO | 7.5 |

| isomer | energy |
|---|---|
| CC(=O)[C@@H]1C=NC[C@@H]1O | 0.0 |
| C[C@]1(O)O[C@H]2CN=C[C@H]21 | 9.1 |
| C[C@]1(O)[C@@H]2[C@H]1N=C[C@@H]2O | 19.9 |
| C[C@H]1O[C@@H]2N=C[C@H](O)[C@H]12 | 20.8 |

| isomer | energy |
|---|---|
| CC1C(=O)NOC1(C)C | 0.0 |
| CC1(C)CCOC=NO1 | 23.5 |
| C=CC(C)(C)ONC=O | 24.6 |
| C=CC(C)(C)O/N=C/O | 29.4 |

| isomer | energy |
|---|---|
| C=C(C)O[SiH](CC)COC | 0.0 |
| COC[Si@@]1(C)CO[C@H](C)C1 | 12.9 |
| C=C(C)OC[SiH](C)COC | 32.1 |

| isomer | energy |
|---|---|
| CP/N=C1\NBC1CF | 0.0 |
| C[PH2]=NC(CF)C1=NB1 | 49.2 |
| CPN1[C@@H](CF)[C@@]12BN2 | 53.3 |

| isomer | energy |
|---|---|
| Cc1cnc(N)o1 | 0.0 |
| CC#CNC(N)=O | 20.8 |
| Cc1[c-][nH+]c(N)o1 | 49.4 |
| CC([O-])=C=NC=[NH2+] | 54.8 |
| CC(=C=N)O[C]N | 73.3 |
| CC(=O)[C]N[C]N | 86.0 |

| isomer | energy |
|---|---|
| C=C(/C=C(Cl)/C=N\O)/C=C/F | 0.0 |
| O/N=C\C(Cl)=C\C1=CC(F)C1 | 2.4 |
| O/N=C\C(Cl)/C=C1\C=C(F)C1 | 6.3 |
| O=N/C=C(/Cl)CC1=CC(F)C1 | 18.0 |
| ON[C]/C(Cl)=C/C1=CC(F)C1 | 37.6 |

| isomer | energy |
|---|---|
| C=NC(N[SiH2]NC)OC | 0.0 |
| C=NC(NN(C)[SiH3])OC | 52.0 |
| C=NC([NH2+]N(C)[SiH2-])OC | 99.7 |
| C=N[C-](N[NH+](C)[SiH3])OC | 118.0 |

| isomer | energy |
|---|---|
| CC(C)C1C=NO1 | 0.0 |
| CC(C)/C=C/N=O | 0.7 |
| CC(C)/C=C\N=O | 1.8 |

| isomer | energy |
|---|---|
| N[C@@]1(S)CC[C@@H](F)S1 | 0.0 |
| NC(=S)CCC(F)S | 0.4 |
| N=C(S)CCC(F)S | 11.7 |
| [NH3+][C@@]1([S-])CC[C@@H](F)S1 | 19.9 |